Isomers, calculated energies in kcal/mol (gas phase, electronic energies; best shapes found; machine-learned potential, ±0.7 kcal/mol)

C[C@H]1SC(=O)[C@H](F)[C@@]1(C)O < C[C@@H](S)[C@]1(C)OC(=O)[C@H]1F < C[C@H]1S[C@](F)(C=O)[C@@]1(C)O < C[C@]1(O)[C@@](C)(S)[C@@]1(F)C=O < C[C@@H](S)[C@](C)(O)C(F)=C=O
0.0, 13.4, 23.1, 36.0, 40.8